Computed reactions, easiest found (gas phase, no zero-point energy; products apart; closed-shell steps only; machine-learned potential, ±0.6 kcal/mol)

C/C=C1\C(C)CNN1C

| product | barrier (kcal/mol) | reaction energy (kcal/mol) | kind |
|---|---|---|---|
| C=N/C(=C/C)C(C)CN | 70.8 | -8.3 |  |
| CCC1=[N+](C)[N-]CC1C | 73.4 | 10.1 | [1,4] hydrogen shift |

---

CCC(CN(C)P)OC

| product | barrier (kcal/mol) | reaction energy (kcal/mol) | kind |
|---|---|---|---|
| C/C=C/CN(C)P.CO | 70.7 | 16.1 | loss of methanol |
| CCC(CN(C)C)OP | 77.6 | -9.1 |  |
| COCC(C)CN(C)P | 108.9 | 1.1 |  |

---

OC1(F)COCC=N1

| product | barrier (kcal/mol) | reaction energy (kcal/mol) | kind |
|---|---|---|---|
| N=CCOCC(=O)F | 41.6 | 6.0 |  |
| F.O=C1COCC=N1 | 45.3 | 11.5 | loss of hydrogen fluoride |
| OC1=NC(F)COC1 | 49.1 | -4.2 | [1,3] shift of a group |
| F.OC1=NC=COC1 | 52.1 | 9.8 | loss of hydrogen fluoride |
| F.OC1=COCC=N1 | 56.8 | 20.2 | loss of hydrogen fluoride |
| C=C/N=C(\O)F.C=O | 63.5 | 27.0 | retro-[4+2] cycloaddition |
| OC1(F)COC=CN1 | 69.0 | -0.7 |  |
| OC1(CF)N=CCO1 | 69.4 | 0.6 |  |
| COC/C=N\C(=O)F | 90.2 | 5.5 |  |